[4+2] cycloaddition, calculated (electronic energies, gas phase; relative to separate molecules; closed-shell steps only; ±0.9 kcal/mol)

barrier, reaction energy in kcal/mol
CC#CC(O)=S.CC(Cl)c1ncco1 | CC1=C=C(O)S[C@H]2N=C([C@@H](C)Cl)O[C@@H]12 | 31 | 0
C#C/C(C)=C\N.C/C=C/C(=N)S | CC1=C=C[C@H](C)[C@@H](C(=N)S)[C@@H]1N | 28 | -8
C#CC(=O)C=S.C1=C[C@H]2S[C@H]2N1 | S=CC1=C=C[C@H]2N[C@@H]3S[C@@H]3[C@H]2O1 | 30 | -7
C#CC#CC.FC1=CCN=N1 | CC#CC1=CC2CN1N=C2F | 24 | -26
C=C=C1C=CN1.NC(=S)SCCl | C=C1S[C@](N)(SCCl)[C@@H]2C=C1N2 | 31 | -1
C=COC=C=S.O=C1C=C(Cl)C1 | S=C=CO[C@H]1COC2=C[C@@]1(Cl)C2 | 55 | +31
C=CC#CCF.O/C=C/C1NO1 | O[C@H]1C(CF)=C=CC[C@@H]1[C@H]1NO1 | 29 | -16
C1=CSON=C1.NC1(Br)C=CC1 | N[C@]1(Br)C[C@H]2[C@@H]1[C@@H]1C=CN2OS1 | 39 | -23
C=C(F)/C=N/C.CN1C=NCC1 | CN1C=C(F)CN2CCN(C)C12 | 27 | -16
Oc1ccco1.PCC1C=C1 | O[C@]12C=C[C@H](O1)[C@H]1[C@H](CP)[C@H]12 | 14 | -34
CSC(N)C#N.O=c1cncno1 | CS[C@H](N)C1=NN2C=N[C@@H]1C(=O)O2 | 36 | +9
C/C=C(/C)BP.O=C(Cl)c1cocn1 | C[C@H]1[C@@H]2N=C(C(=O)Cl)[C@@H](O2)[C@@]1(C)BP | 16 | -7